[1,4] hydrogen shift, calculated (gas phase, electronic energies; closed-shell steps only)

barrier, reaction energy in kcal/mol
C[C@@H](C(=N)C(=O)S)[C@H](C)Cl>>C[C@@H](C(=[NH2+])C(=O)[S-])[C@H](C)Cl  14.1 ± 0.7  7.9 ± 0.7
OC(F)=C=NC(Cl)Cl>>[O-]C(F)=C=[NH+]C(Cl)Cl  24.7 ± 0.6  -10.7 ± 0.6
N=NC(=C=NO)SN>>[N-]=NC(/C=N/O)=[S+]/N  30.5 ± 0.6  -26.9 ± 0.6
CCC(=C=S)NC>>C=[NH+]/C(=C/[S-])CC  32.6 ± 0.5  0.9 ± 0.5
C=CN1C[C@H](N)C=C[C@H]1CC>>C/C=[N+]1/CC(N)C=C[C-]1CC  46.3 ± 0.8  20.4 ± 0.8
CN/C(C)=C1/OC=C1C#CS>>C/N=C(\C)[C-]1[O+]=CC1C#CS  61.1 ± 0.9  43.0 ± 2.1
CBNC1=CC1>>C[BH2-][NH+]=C1C=C1  62.2 ± 0.4  33.7 ± 0.4
C#CN(C)C(C)(F)CC>>C=[C-][N+](=C)C(C)(F)CC  63.7 ± 0.6  28.3 ± 0.6
N#CN1PC1(Cl)C=O>>N=[C-][N+]1=PC1(Cl)C=O  66.6 ± 2.1  29.3 ± 0.6
CC[B-]12[NH2+]C1C2=N>>CC[B-]12NC1C2=[NH2+]  75.4 ± 0.5  -21.9 ± 0.5